Ring opening: 10 computed examples (gas phase, electronic energies; machine-learned potential)

barrier in kJ/mol
C=C=NC1=C(O)CC1 | C=C=NC(=C)C(=C)O | 166 ± 2
C=C[C@@]12C=NN1[C@@H](N)N2 | C=CC1=CN=NC(N)N1 | 68 ± 9
C=C1C=C(SN)C1 | C=C=CC(=C)SN | 169 ± 2
CCOC1=C(C=S)CN1 | C=C(C=S)C(=N)OCC | 122 ± 3
C/N=C(\C)C1=CC(C)C1=O | C/C=C/C(=C=O)/C(C)=N/C | 111 ± 3
NSC1(N)C=CN1 | N=C/C=C(/N)SN | 60 ± 2
C=C(C)[C@@H]1BN=C[C@H]1N | C=C(C)/C=[BH-]/N=C\C=[NH2+] | 229 ± 9
CC1(C)N=NC1O | CC(C)=N/N=C/O | 118 ± 2
CC1=NC=CC(O)O1 | CC(=O)/N=C\C=C/O | 134 ± 2
FCNC1=CNC1 | C=C(C=N)NCF | 120 ± 2